Partners for C=N: lowest computed barriers found (electronic energies, gas phase; reactants and products apart; closed-shell steps only)

| partner | products | barrier (kcal/mol) | reaction energy (kcal/mol) |
|---|---|---|---|
| formaldehyde oxide | C1NCOO1 | -5.2 ± 0.4 | -60.8 ± 0.4 |
| formic acid | NCOC=O | 8.3 ± 0.4 | -19.6 ± 0.3 |
| hydrazoic acid | [N-]=[N+]=NCN | 11.0 ± 0.4 | -20.0 ± 0.3 |
| hydrogen chloride | NCCl | 11.2 ± 0.2 | -20.9 ± 0.2 |
| vinyl alcohol | NCCC=O | 13.5 ± 0.4 | -31.6 ± 0.3 |
| diazomethane | C1CNN=N1 | 13.7 ± 0.4 | -28.9 ± 0.3 |
| phenol | NCC1C=CC=CC1=O | 17.2 ± 0.7 | -4.6 ± 0.6 |
| methyl azide | CN1CNN=N1 | 20.2 ± 0.4 | -14.8 ± 0.4 |
| cyclopentadiene | NCC1C=CC=C1 | 20.5 ± 0.5 | -22.1 ± 0.5 |
| performic acid | NCOOC=O | 20.6 ± 0.4 | -19.7 ± 0.4 |
| furan | C1=C[C@@H]2CN[C@H]1O2 | 22.8 ± 0.5 | -5.5 ± 0.5 |
| 2-methoxybutadiene | COC1=CCNCC1 | 25.7 ± 0.6 | -34.7 ± 0.6 |
| pyrrole | NCC1C=CN=C1 | 27.8 ± 0.5 | -5.1 ± 0.5 |
| methanethiol | CSCN | 28.1 ± 0.3 | -22.5 ± 0.3 |
| aniline | N=C1C=CC=CC1CN | 28.2 ± 0.6 | 3.5 ± 0.6 |
| 1-methoxybutadiene | COC1C=CCNC1 | 28.9 ± 0.6 | -30.5 ± 0.6 |
| pyridine | C1=C[C@H]2N=C[C@@H]1CN2 | 29.1 ± 0.6 | 3.9 ± 0.6 |
| methyl hydroperoxide | COOCN | 31.3 ± 0.3 | -23.2 ± 0.3 |
| hydroxyborane | BO.[CH]N | 31.6 ± 0.3 | 35.8 ± 0.3 |
| hydrogen peroxide | NCOO | 32.9 ± 0.3 | -23.0 ± 0.3 |
| dimethylamine | CN(C)CN | 33.5 ± 0.4 | -21.4 ± 0.3 |
| phosphine | NCP | 35.9 ± 0.2 | -21.7 ± 0.2 |
| methylamine | CNCN | 37.4 ± 0.3 | -19.0 ± 0.3 |
| ethanol | CCOCN | 40.0 ± 0.3 | -18.1 ± 0.4 |
| methanol | COCN | 40.0 ± 0.3 | -19.5 ± 0.3 |
| hydroxylamine | NCNO | 41.3 ± 0.3 | -22.4 ± 0.3 |
| ammonia | NCN | 43.5 ± 0.2 | -15.6 ± 0.2 |
| silane | C=N[SiH3].[H][H] | 44.0 ± 0.2 | -3.5 ± 0.2 |
| trimethylphosphine | CP1(C)(C)CN1 | 47.6 ± 0.5 | 18.4 ± 0.4 |
| hydrogen cyanide | C=NC=N | 50.3 ± 0.3 | -10.0 ± 0.3 |